[1,4] hydrogen shift, calculated (gas phase, no zero-point energy; closed-shell steps only)

(reaction energy; kcal/mol)
- CNC(=C=O)NC=O → C=[NH+]/C(=C/[O-])NC=O: 1.2 ± 0.7
- C#CC(=C=S)NC → C#C/C(=C\[S-])[NH+]=C: 0.3 ± 0.5
- COCCC(=C=S)OC → C=[O+]/C(=C/[S-])CCOC: 25.0 ± 2.1
- C=CC/[S+]=C/C=[N+]([O-])[O-] → C=CC[S+]=C=CN([O-])O: 39.1 ± 0.6
- CO/C([O-])=C/C(F)OC → [CH2-]OC(F)CC(=O)OC: 40.2 ± 0.6
- CCC/C=C\SN → CCCCC=S=N: 18.6 ± 0.5